Computed reactions and their energies (gas phase, no zero-point energy; products apart, ions in contact; closed-shell steps only)

reaction, reaction energy (eV)
C[Si](C)(C)/C=C(\C1CC1)C1CO1 -> C/C=C/C(=C\[Si](C)(C)C)C1CO1 | -0.46 ± 0.04
C=C1C(=O)C2[BH-]3C2[NH+]31 -> C=C1[NH+]=CBC=C1[O-] | -0.59 ± 0.02
C=C1C(=O)C2[BH-]3C2[NH+]31 -> C=C1NBC=CC1=O | -2.42 ± 0.02
C=C1C(=O)C2[BH-]3C2[NH+]31 -> BC1C=NC(=C)C1=O | -0.24 ± 0.02
C=C1C(=O)C2[BH-]3C2[NH+]31 -> CC1=N[C@H]2B[C@H]2C1=O | 0.01 ± 0.02
[SiH3]/C(=C\CCl)C1CC1 -> [SiH3]C1=CCCC1CCl | -1.17 ± 0.02
[SiH3]/C(=C\CCl)C1CC1 -> C=C/C=C(/[SiH3])CCCl | -0.47 ± 0.02
[SiH3]/C(=C\CCl)C1CC1 -> C=C=C([SiH3])C1CC1.Cl | 1.08 ± 0.02
C[Si](C)(C)/C(=C/CO)C1CC1 -> CC/C=C(/C=C/O)[Si](C)(C)C | -0.56 ± 0.03
C[Si](C)(C)/C(=C/CO)C1CC1 -> C/C=C/C(=C\CO)[Si](C)(C)C | -0.47 ± 0.03
C[Si](C)(C)/C(=C/CO)C1CC1 -> C=C(C)/C(=C\CO)[Si](C)(C)C | -0.48 ± 0.03
C[C@H]1C[C@@H](S)C=C=N1 -> C=CC.N#C/C=C/S | -0.67 ± 0.02
C[C@H]1C[C@@H](S)C=C=N1 -> C=CCC(S)CC#N | -1.61 ± 0.02
C[C@H]1C[C@@H](S)C=C=N1 -> C[C@H]1C[C@@H]([S-])CC#[N+]1 | 0.61 ± 0.09
C[C@H]1C[C@@H](S)C=C=N1 -> C#C/N=C\C.C=CS | 1.05 ± 0.02
ON=C=C(Cl)C1CN1 -> O=N/C=C(/Cl)C1CN1 | -0.26 ± 0.02
ON=C=C(Cl)C1CN1 -> Cl.O=NC#CC1CN1 | 1.52 ± 0.02
ON=C=C(Cl)C1CN1 -> [O-][N+]#C[C@H](Cl)[C@H]1CN1 | -0.37 ± 0.02
CC1(C)N[SiH2]CC(=C=S)O1 -> CC1(C)N[SiH2]CC(=O)C1=S | -0.96 ± 0.03
CC1(C)N[SiH2]CC(=C=S)O1 -> CC(C)=N[SiH2]CC(=O)C=S | -0.35 ± 0.03
CC1(C)N[SiH2]CC(=C=S)O1 -> C=C(C)N[SiH2]CC(=O)C=S | -0.39 ± 0.03
CC1(C)N[SiH2]CC(=C=S)O1 -> C[C@]12C[C@H]3S[C@@]3(C[SiH2]N1)O2 | -0.84 ± 0.03
CC1(C)N[SiH2]CC(=C=S)O1 -> CC(=C=S)OC(C)(C)N=[SiH2] | 1.97 ± 0.03
CC1(C)N[SiH2]CC(=C=S)O1 -> C.CC1=N[SiH2]CC(=C=S)O1 | 0.44 ± 0.03
C=CC(=C=C(N)Br)NCC -> C=C/C(C#CN)=[NH+]\CC.[Br-] | 0.07 ± 0.03
C=CC(=C=C(N)Br)NCC -> CCNC1=C(C(=N)Br)C1C | 0.21 ± 0.03
C=CC(=C=C(N)Br)NCC -> CCNC1=CC[NH2+]C(Br)=[C-]1 | 1.44 ± 0.03